Loss of propene: 10 computed examples (gas phase, no zero-point energy; products apart; closed-shell steps only; machine-learned potential, ±0.6 kcal/mol)

(reaction energy, barrier; kcal/mol)
- C=CCC(=O)C(C)S → C=CC.CC1SC1=O: 24.5, 68.1
- CC(SC(C)C)=C(O)O → C=CC.CC(=S)C(O)O: 29.8, 61.1
- CCCOP(C)OC=S → C=CC.CP(O)OC=S: 13.2, 66.9
- CCCOCCCOC → C=CC.COCCCO: 14.7, 74.2
- CCNSCOC(C)C → C=CC.CCNSCO: 17.5, 69.2
- CNBOCC(C)P → C=CC.CNBOP: 10.9, 67.8
- CO[SiH2]C(C)CN → C=CC.CO[SiH2]N: -2.5, 48.9
- C=C(CC)C(C)(C)C(C)C → C=CC.CCC(C)=C(C)C: 21.2, 59.5
- C=CC/C=[NH+]/[BH2-]C → C#[N+][BH2-]C.C=CC: 25.0, 53.0
- C/C=C(/C)BC(C)C → B/C(C)=C\C.C=CC: 31.6, 29.3